Loss of hydrogen chloride, calculated barrier and reaction energy (electronic energies, gas phase; products apart; closed-shell steps only; ±0.6 kcal/mol)

barrier, reaction energy in kcal/mol
CC(Cl)(C=O)OCCO | C=C(C=O)OCCO.Cl | 42.4 | 14.6
C=C(NS)OC(Cl)NN | C=C(NS)O/C=N\N.Cl | 15.9 | 7.2
O=N[C@@H]1O[C@@H](Cl)P1 | Cl.O=NC1OC=P1 | 41.4 | 12.9
CC1C/C(=C(\O)Cl)B1O | CC1CC(=C=O)B1O.Cl | 35.7 | 3.9
C=NC(O)C(=O)Cl | C=NC(O)=C=O.Cl | 58.4 | 37.1
O[C@@]1(Cl)[C@H](F)[C@@H]1S | Cl.O[C]C(F)C=S | 67.6 | 46.1